Calculated reaction path (gas phase, electronic energies; ±0.6 kcal/mol)

CC1(Cl)OCCCC1=O → C=C1OCCCC1=O.Cl (loss of hydrogen chloride)

Start (Å)
C 1.834 -0.208 1.589
C 0.803 0.225 0.580
Cl 1.283 1.872 -0.064
O -0.427 0.275 1.203
C -1.532 0.750 0.422
C -1.458 0.335 -1.046
C -0.626 -0.933 -1.196
C 0.759 -0.698 -0.650
O 1.759 -1.207 -1.088
H 1.871 0.518 2.395
H 2.803 -0.290 1.110
H 1.546 -1.179 1.990
H -2.401 0.313 0.908
H -1.582 1.834 0.519
H -2.467 0.179 -1.426
H -1.007 1.130 -1.637
H -0.542 -1.264 -2.228
H -1.069 -1.747 -0.615

Saddle point (Å), 38.5 kcal/mol above the start
C 1.899 -0.047 1.463
C 0.608 -0.195 0.935
Cl 1.957 1.419 -1.145
O -0.343 0.568 1.339
C -1.604 0.639 0.593
C -1.364 0.513 -0.889
C -0.737 -0.839 -1.187
C 0.395 -1.144 -0.244
O 1.099 -2.120 -0.309
H 1.982 0.537 2.369
H 2.190 0.654 0.496
H 2.531 -0.919 1.358
H -2.240 -0.152 0.989
H -2.006 1.605 0.878
H -2.318 0.620 -1.402
H -0.695 1.310 -1.214
H -0.341 -0.899 -2.198
H -1.465 -1.647 -1.066

Product (Å), +15.5 kcal/mol from the start
C 1.707 -0.366 1.743
C 0.606 -0.248 0.990
Cl 2.310 1.771 -1.313
O -0.288 0.742 1.261
C -1.562 0.662 0.622
C -1.403 0.485 -0.870
C -0.749 -0.864 -1.132
C 0.415 -1.141 -0.209
O 1.183 -2.054 -0.417
H 1.868 0.284 2.589
H 2.250 1.139 -0.199
H 2.425 -1.131 1.493
H -2.133 -0.167 1.053
H -2.059 1.594 0.875
H -2.375 0.542 -1.357
H -0.784 1.296 -1.255
H -0.391 -0.974 -2.153
H -1.469 -1.669 -0.958

Bond lengths, start to saddle to product (Å; atoms in order): C1–H11 1.09, 1.23, 2.52; C2–Cl3 1.83, 2.96, 3.51; Cl3–H11 2.89, 1.83, 1.28